Lowest calculated barriers found (gas phase, no zero-point energy; products apart; closed-shell steps only; machine-learned potential, ±3 kJ/mol)

Start: CS[C@H]1CCC[C@H]1OP(=O)(O)O

| product | barrier (kJ/mol) | reaction energy (kJ/mol) | kind |
|---|---|---|---|
| CSC1CCCC1OP(=O)([O-])[OH2+] | 201 | 143 | [1,3] hydrogen shift |
| CSC1CCCC1[OH+]P(=O)([O-])O | 208 | 134 | [1,3] hydrogen shift |


Start: O=P(O)(O)OC1CCCC1

| product | barrier (kJ/mol) | reaction energy (kJ/mol) | kind |
|---|---|---|---|
| C1=CCCC1.O=P(O)(O)O | 168 | 64 |  |
| O=P([O-])([OH2+])OC1CCCC1 | 187 | 136 | [1,3] hydrogen shift |


Start: CS(=O)(=O)OC1CCCC1

| product | barrier (kJ/mol) | reaction energy (kJ/mol) | kind |
|---|---|---|---|
| C1=CCCC1.CS(=O)(=O)O | 187 | 69 |  |
| C=S(=O)(O)OC1CCCC1 | 289 | 204 | [1,3] hydrogen shift |
| C[SH](=O)=O.O=C1CCCC1 | 390 | 93 |  |


Start: CO[C@H]1CCC[C@@H]1C(=O)N=[N+]=[N-]

| product | barrier (kJ/mol) | reaction energy (kJ/mol) | kind |
|---|---|---|---|
| CO[C@H]1CCC[C@@H]1N=C=O.N#N | 112 | -225 | loss of nitrogen |


Start: CC(=O)[C@H]1CCC[C@@H]1N[N+](=O)[O-]

| product | barrier (kJ/mol) | reaction energy (kJ/mol) | kind |
|---|---|---|---|
| CC(=O)[C@H]1CCC[C@@H]1/N=[N+](\[O-])O | 164 | 33 | [1,3] hydrogen shift |
| CC(=O)C1=CCCC1.N=[N+]([O-])O | 213 | 109 |  |
| CC(=O)C1CCCC1=N.O=NO | 230 | -10 |  |


Start: O=[N+]([O-])OC1CCCC1

| product | barrier (kJ/mol) | reaction energy (kJ/mol) | kind |
|---|---|---|---|
| C1=CCCC1.O=[N+]([O-])O | 179 | 75 |  |
| O=C1CCCC1.O=NO | 191 | -96 |  |